Easiest reactions found, calculated (electronic energies, gas phase; reactants and products apart; ±0.5 kcal/mol)

reaction, barrier, reaction energy (kcal/mol)
C/N=C/CC#N.O=CO>>CNC(CC#N)OC=O,8,-15
C/N=C/CC#N.O=CO>>C=NC(CC#N)C(O)O,47,-2
C/N=C/CC#N.O=CO>>C=NC(CC#N)OCO,50,9
C/N=C/CC#N.O=CO>>N#CC/C=N/CC(O)O,80,-3
C#CC(=C)/N=C/CN>>C#CC1=NC(CN)C1,42,5
C#CC(=C)/N=C/CN>>C#CC(=C)N/C=C/N,67,4
C/N=C/[SiH3]>>CNC=[SiH2],52,17
C/N=C/[SiH3]>>CN1C[SiH2]1,63,5
C/N=C/[SiH3]>>CN=C=[SiH2].[H][H],84,48
O[C@H]1N[C@H](S)CO1>>NC(S)COC=O,40,-6
O[C@H]1N[C@H](S)CO1>>OC1N=CCO1.S,44,15
O[C@H]1N[C@H](S)CO1>>O=CNC(S)CO,44,-8
O[C@H]1N[C@H](S)CO1>>O.SC1COC=N1,50,8
O[C@H]1N[C@H](S)CO1>>OC1NC=CO1.S,56,20
O[C@H]1N[C@H](S)CO1>>O/C=N/C(S)CO,61,5